Computed reactions and their energies (gas phase, no zero-point energy; products apart; closed-shell steps only; ±0.6 kcal/mol)

**CN(C)/C=C/C(N)=O**

| product | reaction energy (kcal/mol) | kind |
|---|---|---|
| CN(C)/C=C/C(=N)O | 11.4 | [1,3] hydrogen shift |
| C[N+](C)=CCC(=N)[O-] | 37.8 | [1,3] hydrogen shift |
| CN(C)C=C=C(N)O | 43.2 | [1,3] hydrogen shift |

---

**CN(/C=C\C=O)CC1CC1**

| product | reaction energy (kcal/mol) | kind |
|---|---|---|
| CO/C=C\C=N\CC1CC1 | 10.7 | [1,5] shift of a group |

---

**C=C1CC2=C1C2(C)SS**

| product | reaction energy (kcal/mol) | kind |
|---|---|---|
| C=C1CC2C3(C)S(=S)C123 | -29.1 |  |
| C=C=C1C(=C)C1(C)SS | -37.7 | ring opening |

---

**C=C1C[SiH2]SC1N**

| product | reaction energy (kcal/mol) | kind |
|---|---|---|
| C=C(C=N)C[SiH2]S | 8.0 |  |
| C=C(C[SiH3])C(N)=S | 20.5 |  |
| C[C@@]12C[SiH2]S[C@@H]1N2 | 10.3 |  |

---

**C/C=C(\C)N1SC1=O**

| product | reaction energy (kcal/mol) | kind |
|---|---|---|
| CC1=NC(=S)OC1C | -34.2 | [3,3] sigmatropic shift |

---

**CO/C=C/N(C)CC=O**

| product | reaction energy (kcal/mol) | kind |
|---|---|---|
| COC/C=[N+](C)\C=C/[O-] | 9.9 | [1,4] hydrogen shift |
| C=COC(/C=N\C)OC | 4.4 | [3,3] sigmatropic shift |
| COC1CN(C)C=CO1 | -12.5 |  |
| CO/C=C/N(C)/C=C/O | 7.1 | [1,3] hydrogen shift |
| C=CO.CN=C=COC | 34.4 |  |

---

**C=CN(C)CBr**

| product | reaction energy (kcal/mol) | kind |
|---|---|---|
| C=CBr.C=NC | 27.5 |  |
| C=CN=C.CBr | 22.0 | loss of bromomethane |
| C=C[NH+](C)[CH-]Br | 63.1 | [1,2] hydrogen shift |

---

**CN(C)/C=C/OC(F)(F)F**

| product | reaction energy (kcal/mol) | kind |
|---|---|---|
| C#CN(C)C.OC(F)(F)F | 30.1 |  |
| [CH2-][NH+](C)/C=C/OC(F)(F)F | 67.4 | [1,2] hydrogen shift |